Lowest calculated barriers found (gas phase, no zero-point energy; products apart)

N#C/C=C/OCCO

| product | reaction energy (kcal/mol) | barrier (kcal/mol) | kind |
|---|---|---|---|
| N#CCC1OCCO1 | -11.9 ± 0.6 | 51.1 ± 0.6 |  |
| C=CO.N#C/C=C/O | 11.6 ± 0.6 | 69.8 ± 0.6 |  |
| N=C=C[C@H]1O[C@@H]1CO | 29.6 ± 0.6 | 98.3 ± 0.6 |  |

C=C=C(NC)SC=C

| product | reaction energy (kcal/mol) | barrier (kcal/mol) | kind |
|---|---|---|---|
| CNC#CCCC=S | 1.1 ± 0.6 | 27.7 ± 0.6 | [3,3] sigmatropic shift |
| C=C=S.CC#CNC | 24.4 ± 0.6 | 49.0 ± 0.6 |  |
| C=C=C([N-]C)/[S+]=C\C | 39.5 ± 2.1 | 51.7 ± 0.6 | [1,5] hydrogen shift |

C=CC(C)(BC)CC

| product | reaction energy (kcal/mol) | barrier (kcal/mol) | kind |
|---|---|---|---|
| C=CC(CC)B(C)C | -11.4 ± 0.6 | 38.9 ± 0.6 |  |
| CBC/C(=C/C)CC | -4.2 ± 0.6 | 81.3 ± 0.7 |  |
| C#C.CBC(C)CC | 39.6 ± 0.6 | 93.8 ± 0.6 | loss of acetylene |